Addition, calculated barrier and reaction energy (gas phase, no zero-point energy; relative to separate molecules; closed-shell steps only; ±4 kJ/mol)

(barrier, reaction energy; kJ/mol)
C=Cc1nosc1=O.O/C=C1\CO1 → C=C[C@@]1([C@]2(C=O)CO2)NOSC1=O: 97, -99
CC(=O)COP.CC1C=CCO1 → CC(=O)COP[C@@H]1CO[C@H](C)C1: 303, -119
C=C=C=O.C=NNC=C=O → C=NN(C=C=O)CC=C=O: 104, -159
C=C(P)C(F)=S.CPC1=C(Br)C1 → C=C(P)[C@@](F)(S)[C@@]1(PC)C=C1Br: 87, -48
C=Cc1nosc1=O.O/C=C1\CO1 → C=C=C1C(=O)SON1[C@@H](O)[C@@H]1CO1: 218, 2
BrC1=CCN1.N=C=CC(N)S → N=C[C@@H]([C@H](N)S)[C@]1(Br)C=CN1: 210, -125
N#CCC(N)O.N=C=NCC=N → N=C/C=N/C(=N)C(=N)CC(N)O: 179, -32
CCC1C=CO1.[SiH3]CC=S → CC[C@@H]1OC[C@H]1S/C=C/[SiH3]: 102, -109
C#CC1CC1=C.Cn1[nH]cn[nH]o1 → C=C1CC1C(=C)n1cnn(C)o[nH]1: 177, -132
CC(=O)COP.CCC(=S)CP → CCC(CP)SPOCC(C)=O: 171, -129